Loss of ethylene: 6 computed examples (gas phase, electronic energies; closed-shell steps only)

barrier in kJ/mol
C#CC(CC)(CC)N=C | C#C/C(CC)=N\C.C=C | 229 ± 3
CC#CC1(CC)[BH2-][SH+]1 | C=C.CC=C=C1[BH2-][SH+]1 | 265 ± 2
N=C(O)N1CCS1 | C=C.OC12N=S1N2 | 237 ± 2
C=C1N(CC)C1(C)C | C=C.CC1=NC1(C)C | 225 ± 2
CCCCC/C=C(/C)N | C=C.CCC/C=C(/C)N | 408 ± 9
CCOC(=N)OCCl | C=C.N=C(O)OCCl | 285 ± 2